Calculated reaction energies (gas phase, no zero-point energy; relative to separate molecules; ±4 kJ/mol)

Reactions of N=CC(F)=C=O.O=c1oocc1Br

| product | reaction energy (kJ/mol) |
|---|---|
| O=C1OO[C@H]2NC=C(F)C(=O)[C@@]12Br | -196 |
| N/C=C(/F)C(=O)c1ooc(=O)c1Br | -171 |